Lowest calculated barriers found (gas phase, electronic energies; relative to separate molecules; products apart, ions in contact; closed-shell steps only; from a machine-learned potential)

Start: CC(S)(C=C=CCCl)NCO
  CC([S-])(C=C=CCCl)[NH2+]CO   ΔE 14 ± 1 kcal/mol; barrier 33 ± 1 kcal/mol  ([1,3] hydrogen shift)
  C[C@]1(NCO)S[C@@H]1/C=C\CCl   ΔE -15 ± 1 kcal/mol; barrier 47 ± 2 kcal/mol
  C/C(S)=C\C=C/CCl.N=CO   ΔE -12 ± 1 kcal/mol; barrier 49 ± 1 kcal/mol
  C#CCCCl.C/C(S)=N\CO   ΔE 18 ± 1 kcal/mol; barrier 55 ± 1 kcal/mol
  C=NC(C)(S)C=C=CCCl.O   ΔE 14 ± 1 kcal/mol; barrier 59 ± 1 kcal/mol  (loss of water)


Start: CO/C=C(\CO)C(C)OC
  C/C=C(/CO)COC.C=O   ΔE 14 ± 1 kcal/mol; barrier 48 ± 1 kcal/mol  (loss of formaldehyde)
  C=[O+][CH-][C@H](CO)[C@@H](C)OC   ΔE 52 ± 1 kcal/mol; barrier 88 ± 2 kcal/mol  ([1,4] hydrogen shift)


Start: C=C(NCC)C(O)S
  C=C(C=S)NCC.O   ΔE 7 ± 1 kcal/mol; barrier 37 ± 1 kcal/mol  (loss of water)
  C=C(C=O)NCC.S   ΔE 7 ± 1 kcal/mol; barrier 43 ± 1 kcal/mol  (loss of hydrogen sulfide)
  C=C.CC(=N)C(O)S   ΔE 16 ± 1 kcal/mol; barrier 59 ± 1 kcal/mol  (loss of ethylene)
  CC/N=C(/C)C(O)S   ΔE 1 ± 1 kcal/mol; barrier 68 ± 1 kcal/mol  ([1,3] hydrogen shift)


Start: CCC(N)(C#CF)N(C)SC
  C=NSC.CCC(N)=C=CF   ΔE -6 ± 1 kcal/mol; barrier 34 ± 1 kcal/mol
  C#CF.CCC(=N)N(C)SC   ΔE 8 ± 1 kcal/mol; barrier 47 ± 1 kcal/mol
  CCC(=N)C#CF.CNSC   ΔE 12 ± 1 kcal/mol; barrier 55 ± 1 kcal/mol
  CC.CSN(C)C(=N)C#CF   ΔE 6 ± 1 kcal/mol; barrier 103 ± 1 kcal/mol  (loss of ethane)


Start: C=C1CCBO1.CNCSCN
  NCSCNCCC1CCBO1   ΔE -22 ± 1 kcal/mol; barrier 107 ± 1 kcal/mol  (addition)


Start: C=C1N2[C]OC12O
  [C-]#[N+]C(=C)C(=O)O   ΔE -100 ± 1 kcal/mol; barrier 2 ± 1 kcal/mol
  C=C1N=C1O.[C-]#[O+]   ΔE -60 ± 1 kcal/mol; barrier 17 ± 1 kcal/mol  (retro-[2+2] cycloaddition)


Start: CC(Br)/C(N)=C/Br
  Br.C=C/C(N)=C/Br   ΔE 20 ± 1 kcal/mol; barrier 48 ± 1 kcal/mol  (loss of hydrogen bromide)
  C/C=C(/N)C(Br)Br   ΔE 8 ± 1 kcal/mol; barrier 49 ± 2 kcal/mol  ([1,3] shift of a group)
  C[C@H]1[C@@H](Br)[C@]1(N)Br   ΔE 14 ± 1 kcal/mol; barrier 53 ± 1 kcal/mol
  C/C(Br)=C(/[NH3+])[CH-]Br   ΔE 56 ± 1 kcal/mol; barrier 73 ± 1 kcal/mol  ([1,3] hydrogen shift)
  CC(Br)/C=C(\N)Br   ΔE 1 ± 1 kcal/mol; barrier 94 ± 1 kcal/mol


Start: C=C1N=CN=N1.NN=C1CNC1
  C=C1N=C[NH+]=N1.N[N-]C1=CNC1   ΔE 7 ± 2 kcal/mol; barrier 34 ± 2 kcal/mol  (hydrogen transfer between molecules)